Lowest calculated barriers found (gas phase, electronic energies; products apart; machine-learned potential)

CCC(=C=NC)C(=O)CO

| product | barrier (kJ/mol) | reaction energy (kJ/mol) |
|---|---|---|
| CCC1=C(NC)OCC1=O | 171 ± 3 | -102 ± 3 |
| CCC1C(=O)CO/C1=N\C | 225 ± 3 | -76 ± 3 |
| CCC(=C=NC)/C(O)=C\O | 289 ± 3 | 81 ± 3 |
| C=O.CCC(=C=NC)C=O | 442 ± 3 | 108 ± 3 |

CCC(=C=O)CC(C)CN

| product | barrier (kJ/mol) | reaction energy (kJ/mol) |
|---|---|---|
| CC[C@H]1C[C@H](C)CNC1=O | 172 ± 3 | -159 ± 3 |
| C/C=C/N.C=C(C=O)CC | 209 ± 9 | 64 ± 3 |
| CC[C@H]1C[C@H](CN)CC1=O | 251 ± 3 | -92 ± 3 |
| C=C.CC(CN)CC#CO | 301 ± 3 | 234 ± 3 |
| C=C(C)CC(=C=O)CC.N | 311 ± 3 | 51 ± 3 |
| C=N.CCCC(=C=O)CC | 444 ± 3 | 95 ± 3 |